Isomers, calculated energies in kcal/mol (gas phase, no zero-point energy; best shapes found; machine-learned potential, ±0.7 kcal/mol)

isomer,energy
C[C@@]12CCP(C(=O)O1)[C@@H]2N,0.0
CC1=CCP(C(=O)O)C1N,5.8
C/C=C/CP(C=N)C(=O)O,24.8
C[C@@]12C=CP([C@@H]1N)C2(O)O,36.7
C=C[C@@]1(C)OC(O)=P[C@H]1N,36.8